Loss of methanethiol, calculated reaction energy and barrier (gas phase, no zero-point energy; products apart; closed-shell steps only)

(reaction energy, barrier; kcal/mol)
CC[C@@](C)(SC)[C@@H](C)[SiH3] → C=C(CC)C(C)[SiH3].CS: +21 ± 1, 62 ± 1
CS[C@@H](C)CC[C@H](C)Br → C=CCCC(C)Br.CS: +26 ± 1, 75 ± 1
CSN(C[SiH3])C(C)C → CC(C)/N=C\[SiH3].CS: +10 ± 1, 63 ± 2
CSC1(C)CC1 → C=C1CC1.CS: +37 ± 1, 85 ± 1
CCOC1(SC)C=CNC1 → CCOc1cc[nH]c1.CS: +3 ± 1, 41 ± 1
C=C(F)C/N=C(/C=O)SC → C=C(F)CN=C=C=O.CS: +52 ± 1, 71 ± 1
C/C=N/C(S)(CS)P1CC1 → C/C=N/C(=S)P1CC1.CS: +15 ± 1, 79 ± 1